Computed reactions, easiest found (gas phase, no zero-point energy; products apart; closed-shell steps only; machine-learned potential, ±0.6 kcal/mol)

reaction, reaction energy, barrier (kcal/mol)
C[C@@H]1[C@H]2[C@H](N)CN[C@]21C -> C[C-]1[C@H]2[C@H](N)C[NH2+][C@@]12C | 63.3 | 66.4
C[C@@H]1[C@H]2[C@H](N)CN[C@]21C -> C=C1[C@H]([C@H](N)CN)[C@H]1C | 19.3 | 67.6
C[C@@H]1[C@H]2[C@H](N)CN[C@]21C -> C[C@@H]1[C@H]2C=CN[C@@]12C.N | 6.9 | 70.5
C[C@@H]1[C@H]2[C@H](N)CN[C@]21C -> C[C@@H]1[C-]2[C@H]([NH3+])CN[C@]21C | 67.9 | 70.5
B[C@@](C)(O)[C@](C)(O)F -> [BH3-]CC(=[OH+])C(C)(O)F | 15.4 | 29.2
B[C@@](C)(O)[C@](C)(O)F -> CC(=O)F.[BH2-]=C(C)[OH2+] | 50.0 | 39.3
B[C@@](C)(O)[C@](C)(O)F -> BC(C)(O)C(C)=O.F | 9.3 | 44.5
B[C@@](C)(O)[C@](C)(O)F -> BC(C)(O)C(=C)O.F | 20.0 | 49.5
CCC(=N)C(C)(C)SC -> C=S.CCC(N)=C(C)C | 32.2 | 38.6
CCC(=N)C(C)(C)SC -> C/C=C(\N)C(C)(C)SC | 3.2 | 82.3
CCC(=N)C(C)(C)SC -> CCC#N.CSC(C)C | 7.4 | 97.6
C=CN(C)[C@@H]1C(=C)[C@@H]1Cl -> CN1[C@H](Cl)CCC2=C[C@@H]21 | -8.1 | 41.3
C=CN(C)[C@@H]1C(=C)[C@@H]1Cl -> C=C=CC(Cl)C/C=N/C | -17.4 | 60.9
CC(=N)C(C)(C)Br -> Br.C=C(C)C(C)=N | 19.2 | 49.9
CC(=N)C(C)(C)Br -> Br.CC1=NC1(C)C | 39.8 | 57.1
CC(=N)C(C)(C)Br -> CC(=N)C(C)CBr | 1.9 | 66.0
CC(=N)C(C)(C)Br -> CC(C)(C)C(=N)Br | -1.3 | 67.4
CC(=N)C(C)(C)Br -> CC#N.CC(C)Br | 5.3 | 97.1
CC(=N)C(C)(C)Br -> C.CC(C)(Br)C#N | 8.1 | 101.0
CC(=N)C(C)(C)Br -> C=C=N.CC(C)Br | 33.2 | 109.6
C=C=CO/C(C)=C(\C)N -> C#CCC(C)(N)C(C)=O | -22.6 | 28.6
C=C=CO/C(C)=C(\C)N -> C=C=C(C)N.C=C=CO | 30.5 | 80.2